Reactions found by calculation (gas phase, no zero-point energy; relative to separate molecules; products apart, ions in contact; from a machine-learned potential, ±0.02 eV)

reactant: C(=[CH2:3])[OH:4].Cl[SiH2]C[C:1]#[CH:2]
product: Cl[SiH2]C[C:1](=[CH2:2])[CH2:3]C=[O:4]
bonds: broken O4-H5; formed C1-C3, C2-H5
barrier: 1.20 eV
reaction energy: -1.92 eV

reactant: C(=[CH2:3])[OH:4].Cl[SiH2]C[C:1]#[CH:2]
product: Cl[SiH2]C/[CH:1]=[CH:2]/[CH2:3]C=[O:4]
bonds: broken O4-H5; formed C1-H5, C2-C3
barrier: 1.26 eV
reaction energy: -1.87 eV

reactant: Cl[SiH2][CH2:1]C#[CH:2].O[CH:4]=[CH2:3]
product: O[CH2:4][CH2:3][CH:2]=C=[CH:1][SiH2]Cl
bonds: broken C1-H5; formed C2-C3, H5-C4
barrier: 1.52 eV
reaction energy: -1.03 eV

reactant: C=C[OH:3].Cl[SiH2]C[C:1]#[CH:2]
product: C=C[O:3][C:1](C[SiH2]Cl)=[CH2:2]
bonds: broken O3-H4; formed C1-O3, C2-H4
barrier: 2.37 eV
reaction energy: -1.30 eV

* * *

reactant: CN1OCO[CH:2]([BH2:1])[CH2:3]1
product: CN1OC[O+]=[CH:2][CH:3]1[BH3-:1]
bonds: broken B1-C2, C3-H4; formed B1-C3, B1-H4
barrier: 1.24 eV
reaction energy: 0.89 eV

reactant: C[N:4]1OCO[CH:2]([BH2:1])[CH2:3]1
product: C[NH:4]OCO/[CH:2]=[CH:3]/[BH2:1]
bonds: broken B1-C2, C3-N4, C3-H5; formed B1-C3, N4-H5
barrier: 4.39 eV
reaction energy: 0.14 eV

* * *

reactant: O=[N+]([OH:3])[O-:4].[SiH3:1][Cl:2]
product: [ClH:2].[O-][N+](=[O:3])[O:4][SiH3:1]
bonds: broken Si1-Cl2, O3-H5; formed Si1-O4, Cl2-H5
barrier: 1.16 eV
reaction energy: 0.14 eV

reactant: Cl[SiH3:1].O=[N+]([O-])[OH:2]
product: O=[N+]([O-])[O:2][SiH2:1]Cl.[H:3][H:4]
bonds: broken Si1-H3, O2-H4; formed Si1-O2, H3-H4
barrier: 1.90 eV
reaction energy: -0.69 eV

reactant: Cl[SiH3:1].O=[N+:3]([O-])[OH:2]
product: Cl[SiH2:1][OH:2].O=[NH+:3][O-]
bonds: broken Si1-H4, O2-N3; formed Si1-O2, H4-N3
barrier: 1.96 eV
reaction energy: -2.60 eV

reactant: O=[N+:3](O)[O-:4].[SiH3:1][Cl:2]
product: O=[N:3]O.[SiH3:1][O:4][Cl:2]
bonds: broken Si1-Cl2, N3-O4; formed Si1-O4, Cl2-O4
barrier: 2.52 eV
reaction energy: 0.82 eV

* * *

reactant: CC[N:1]1C[C@H:2]([Cl:3])[O:4][C@@:5]1(C)[NH2:6]
product: CC[NH+:1](C[CH:2]=[O:4])[C:5](C)=[NH:6].[Cl-:3]
bonds: broken C2-Cl3, O4-C5, N6-H7; formed N1-H7
barrier: 2.30 eV
reaction energy: 1.39 eV